[1,4] shift of a group, calculated barrier and reaction energy (electronic energies, gas phase; closed-shell steps only; machine-learned potential, ±0.6 kcal/mol)

(barrier, reaction energy; kcal/mol)
- Cl[C@@]1(CBr)O[C@@H]1Br → [O-][C@@]1(Cl)C[Br+][C@H]1Br: 49, +47
- C=CSC(=C)F → C=[C-]/[S+]=C\CF: 79, +48
- C#CC1=CC(=O)OC1([O-])F → O=C1OC([O-])=CC1=C=CF: 31, -5
- C=CO[C@@H](C)[BH2-][O+]1C[C@H]1C(C)=S → C=CO[C@@H](C)[BH2-]O[C@H]1C[S+]=C1C: 32, +8